Computed reactions, easiest found (gas phase, electronic energies; products apart)

reactant: CN1CC(N=C=C=O)P1
product: CN1CC=NC(=C=O)P1
barrier: 27.7 ± 0.7 kcal/mol
reaction energy: -46.3 ± 0.6 kcal/mol

reactant: CN1CC(N=C=C=O)P1
product: CN1C2C=[PH]21.N#CC=O
barrier: 31.2 ± 0.7 kcal/mol
reaction energy: -13.6 ± 0.6 kcal/mol

reactant: CN1CC(N=C=C=O)P1
product: C[N+]1=PC(NC#C[O-])C1
barrier: 31.7 ± 0.7 kcal/mol
reaction energy: 7.9 ± 2.1 kcal/mol

reactant: CN1CC(N=C=C=O)P1
product: CN1CC2N=C(C=O)P21
barrier: 33.2 ± 2.1 kcal/mol
reaction energy: -32.0 ± 0.6 kcal/mol